Isomers, calculated energies in kcal/mol (gas phase, no zero-point energy; best shapes found; machine-learned potential, ±0.6 kcal/mol)

CC#Cn1ccc(=O)cc1 < C=C[C]n1ccc(=O)cc1 < CC#CN1C=C=C(O)C=C1 < CC#C[N+]1=CCC([O-])=C=C1
0, 28, 43, 80

---

NC(Cl)CP=O < N=C(Cl)CPO < ClC1CPON1 < ClC1C[P-]O[NH2+]1
0, 3, 39, 87